Calculated reactions, lowest barriers found (gas phase, electronic energies; reactants and products apart; from a machine-learned potential, ±3 kJ/mol)

**C=C(P)C=O.O=C/C=C/CF**
1. C=C(P)[C@@H]1OC=C[C@H](CF)O1; ΔE = -50 kJ/mol   barrier 83 kJ/mol  ([4+2] cycloaddition)
2. O=C[C@@H]1CC(P)=CO[C@H]1CF; ΔE = -114 kJ/mol   barrier 99 kJ/mol  ([4+2] cycloaddition)
3. O=CCC(CF)CC(=P)C=O; ΔE = -109 kJ/mol   barrier 107 kJ/mol  (addition)
4. C=C(C=O)PC(/C=C\O)CF; ΔE = -72 kJ/mol   barrier 110 kJ/mol  (addition)
5. C=C(P)[C@@H](O)[C@@H](C=O)/C=C\F; ΔE = -40 kJ/mol   barrier 141 kJ/mol  (addition)
6. C=C(P)C(=O)C(/C=C\O)CF; ΔE = -78 kJ/mol   barrier 166 kJ/mol  (addition)
7. O=C=C(P)CC(O)/C=C/CF; ΔE = -64 kJ/mol   barrier 169 kJ/mol  (addition)

**CCC(OC)C(N)=O**
1. CCC(OC)C(=N)O; ΔE = 54 kJ/mol   barrier 208 kJ/mol  ([1,3] hydrogen shift)
2. C/C=C\C(N)=O.CO; ΔE = 77 kJ/mol   barrier 325 kJ/mol  (loss of methanol)
3. CCC(=C=O)OC.N; ΔE = 206 kJ/mol   barrier 339 kJ/mol  (loss of ammonia)
4. CCCOC.N=C=O; ΔE = 80 kJ/mol   barrier 381 kJ/mol  (loss of isocyanic acid)
5. C.C=C.NC(=O)C=O; ΔE = 129 kJ/mol   barrier 388 kJ/mol

**C=C(O)/N=C\Cl.CC(F)(F)CN**
1. C=C(O)/N=C\NCC(C)(F)F.Cl; ΔE = -37 kJ/mol   barrier 83 kJ/mol